Computed reactions and barriers (gas phase, no zero-point energy; reactants and products apart; from a machine-learned potential)

Cc1n[n:1](C)sn(C)[nH:2]1.OC(=[NH:3])[OH:4]>>CC1=N[NH+:1](C)SN(C)[N-:2]1.OC([NH2:3])=[O:4]
broken N2-H5, O4-H6; formed N1-H6, H5-N3
Ea = 20.3 ± 0.9 kcal/mol, energy change 4.6 ± 0.9 kcal/mol

S=C1CNC([CH3:1])=C1N=[O:2]>>S=C1CNC(=[CH2:1])/C1=N\[OH:2]
broken C1-H3; formed O2-H3
Ea = 24.6 ± 0.6 kcal/mol, energy change 0.7 ± 0.7 kcal/mol

CC1=C(N=O)C(=[S:1])[CH2:2][NH:3]1>>CC(/C(N=O)=C1/[S:1][CH2:2]1)=[NH:3]
broken C2-N3; formed S1-C2
Ea = 40.0 ± 0.6 kcal/mol, energy change 28.4 ± 0.6 kcal/mol

CC1=C(N=O)C(=[S:1])[CH2:2]N1>>Cc1[nH][cH:2]c([SH:1])c1N=O
broken C2-H3; formed S1-H3
Ea = 52.4 ± 0.6 kcal/mol, energy change -9.8 ± 0.6 kcal/mol

S=C1CN[C:2]([CH3:1])=C1N=[O:3]>>S=C1CN[CH:2]2C1=N[O:3][CH2:1]2
broken C1-H4; formed C1-O3, C2-H4
Ea = 76.0 ± 2.1 kcal/mol, energy change 5.2 ± 0.6 kcal/mol

CC1=C(N=[O:1])C(=S)C[NH:2]1>>CC1=[N:2]CC(=S)/C1=N/[OH:1]
broken N2-H3; formed O1-H3
Ea = 78.4 ± 0.7 kcal/mol, energy change -8.1 ± 0.6 kcal/mol

CC1=C(N=O)C(=[S:1])C[NH:2]1>>CC1=[N:2]CC([SH:1])=C1N=O
broken N2-H3; formed S1-H3
Ea = 86.1 ± 2.1 kcal/mol, energy change 1.7 ± 0.6 kcal/mol

CC[C@@H](C)[C@@](C)(Cl)[C@@H]([NH2:1])[SH:2]>>CC[C@@H](C)[C@@](C)(Cl)[C@@H]([NH3+:1])[S-:2]
broken S2-H3; formed N1-H3
Ea = 31.7 ± 0.7 kcal/mol, energy change 17.3 ± 0.7 kcal/mol

CC[C@@H](C)[C@@:1]([C@@H](N)S)([CH3:2])[Cl:3]>>CC[C@@H](C)[C:1]([C@@H](N)S)=[CH2:2].[ClH:3]
broken C1-Cl3, C2-H4; formed Cl3-H4
Ea = 48.2 ± 0.7 kcal/mol, energy change 19.2 ± 0.7 kcal/mol

CC[C@@H](C)[C@@:1](C)([Cl:2])[C@@H:3](N)S>>CCC(C)/[C:1](C)=[C:3](\N)S.[ClH:2]
broken C1-Cl2, C3-H4; formed Cl2-H4
Ea = 48.7 ± 0.7 kcal/mol, energy change 14.5 ± 0.7 kcal/mol